Computed reactions, easiest found (gas phase, no zero-point energy; reactants and products apart; closed-shell steps only; from a machine-learned potential, ±0.02 eV)

{
  "reactant": "C=C(N)OS.C[C@@H]1O[C@H]1N",
  "reactions_ev": [
    {
      "product": "C[C@@H]1C[C@@](N)(OS)O[C@H]1N",
      "reaction_energy": -2.4,
      "barrier": 2.16
    }
  ]
}

{
  "reactant": "CC(=O)C(N)=C(O)O",
  "reactions_ev": [
    {
      "product": "C.NC(=C=O)C(=O)O",
      "reaction_energy": 0.71,
      "barrier": 2.46,
      "type": "loss of methane"
    },
    {
      "product": "CC1(O)C(=N)C1(O)O",
      "reaction_energy": 2.4,
      "barrier": 2.75
    },
    {
      "product": "C=C(O)C(N)=C(O)O",
      "reaction_energy": 0.95,
      "barrier": 3.1,
      "type": "[1,3] hydrogen shift"
    }
  ]
}